Computed reactions and barriers (electronic energies, gas phase)

reactant: C/C=C(C(/C(Cl)=[CH:3]/F)=[CH:2]/F)\[SH:1]
product: C/C=C1/C(=C(\Cl)[CH2:3]F)[CH:2](F)[S:1]1
bonds: broken S1–H4; formed S1–C2, C3–H4
barrier: 48 ± 2 kcal/mol
reaction energy: -7 ± 1 kcal/mol